Calculated barriers (gas phase, no zero-point energy; machine-learned potential, ±3 kJ/mol)

# C=C/C(N)=C(\S)CC

| product | barrier (kJ/mol) |
|---|---|
| C/C=C(/N)C(=S)CC | 116 |

# C=C([SiH3])[C@@]1(F)[C@H](C)C[C@@H]1N

| product | barrier (kJ/mol) |
|---|---|
| C/C([SiH3])=C(\F)C(C)CC=N | 193 |
| C=C([SiH3])[C@@H](F)[C@H](C)CC=N | 367 |
| C=C([SiH3])C(F)(C=N)C(C)C | 390 |

# CC(O)(CBS)OCO

| product | barrier (kJ/mol) |
|---|---|
| CC(=O)CBS.OCO | 187 |
| C=O.CC(O)(O)CBS | 202 |
| C/C(=C/BS)OCO.O | 246 |
| CBS.CC(=O)OCO | 275 |
| C=C(O)CBS.OCO | 277 |
| C.O=C(CBS)OCO | 324 |